Calculated relative energies of isomers, kJ/mol (gas phase, electronic energies; best shapes found; from a machine-learned potential, ±3 kJ/mol)

| isomer | energy |
|---|---|
| C[C@H]1SCC2=NCC[C@@H]21 | 0 |
| C=C[C@H]1C(=N)CS[C@@H]1C | 54 |
| C/C=C/C(C)SCC#N | 62 |
| C=C[C@@H](C#N)[C@@H](C)SC | 74 |
| C=CCC(C)SCC#N | 76 |